Calculated reaction path (electronic energies, gas phase; ±0.06 eV)

O=NC1=CC=CC1CF → O=NC1=C(CF)CC=C1 ([1,5] hydrogen shift)

15
reactant, positions in Å
O 1.746 2.215 1.591
N 1.597 1.027 1.340
C 0.382 0.710 0.697
C -0.626 1.531 0.311
C -1.656 0.725 -0.323
C -1.274 -0.570 -0.326
C 0.066 -0.710 0.333
C 1.125 -1.375 -0.528
F 1.259 -0.693 -1.725
H -0.648 2.600 0.454
H -2.575 1.117 -0.728
H -1.826 -1.399 -0.740
H -0.023 -1.314 1.244
H 2.090 -1.357 -0.024
H 0.846 -2.402 -0.760

15
transition state, 1.11 eV above the reactant
O 1.019 1.818 2.402
N 0.241 1.668 1.468
C 0.428 0.481 0.739
C 1.431 -0.495 0.850
C 1.234 -1.453 -0.134
C 0.089 -1.106 -0.884
C -0.435 0.152 -0.333
C -1.761 0.750 -0.657
F -2.765 -0.045 -0.122
H 2.251 -0.451 1.549
H 1.862 -2.305 -0.333
H -0.412 -1.680 -1.648
H 0.312 0.093 -1.391
H -1.844 1.741 -0.220
H -1.926 0.799 -1.733

15
product, -0.15 eV relative to the reactant
O 0.984 1.791 2.452
N 0.111 1.609 1.614
C 0.365 0.506 0.766
C 1.495 -0.426 0.817
C 1.330 -1.322 -0.172
C 0.075 -1.023 -0.942
C -0.476 0.182 -0.246
C -1.720 0.886 -0.648
F -2.739 -0.045 -0.815
H 2.291 -0.376 1.540
H 1.982 -2.152 -0.394
H -0.638 -1.851 -0.926
H 0.278 -0.809 -1.996
H -2.026 1.605 0.107
H -1.589 1.393 -1.605

Changing bonds at start, saddle and product (Å; atoms numbered as listed): C7–H13 1.10, 1.30, 2.15; C6–H13 2.14, 1.32, 1.09


CC(CN=N)OCO → CC(C[NH+]=N)OC[O-] ([1,6] hydrogen shift)

18
reactant, positions in Å
C 1.170 1.340 -1.223
C 0.562 0.361 -0.239
C -0.665 -0.305 -0.868
N -1.082 -1.482 -0.106
N -1.211 -2.562 -0.695
O 0.246 1.101 0.922
C 0.088 0.367 2.119
O -1.208 -0.076 2.348
H 1.485 0.834 -2.134
H 0.441 2.108 -1.481
H 2.032 1.825 -0.771
H 1.292 -0.417 0.013
H -1.489 0.410 -0.843
H -0.454 -0.593 -1.906
H -1.000 -2.455 -1.709
H 0.327 1.060 2.920
H 0.799 -0.468 2.114
H -1.376 -0.801 1.731

18
transition state, 1.88 eV above the reactant
C 1.447 1.177 -1.211
C 0.722 0.368 -0.156
C -0.432 -0.390 -0.814
N -0.953 -1.494 -0.002
N -2.000 -2.128 -0.264
O 0.287 1.254 0.833
C -0.168 0.543 2.003
O -1.180 -0.314 1.737
H 1.860 0.533 -1.987
H 0.762 1.889 -1.670
H 2.256 1.735 -0.747
H 1.412 -0.371 0.283
H -1.261 0.291 -0.995
H -0.101 -0.838 -1.754
H -2.470 -1.651 -1.041
H -0.481 1.335 2.691
H 0.730 0.044 2.415
H -0.474 -1.735 0.871

18
product, 1.77 eV relative to the reactant
C 1.403 1.255 -1.248
C 0.766 0.409 -0.167
C -0.380 -0.407 -0.755
N -0.912 -1.400 0.193
N -1.850 -2.209 -0.108
O 0.345 1.267 0.859
C -0.286 0.527 1.906
O -1.423 -0.095 1.505
H 1.824 0.631 -2.035
H 0.661 1.924 -1.685
H 2.196 1.859 -0.815
H 1.512 -0.297 0.233
H -1.213 0.240 -1.020
H -0.031 -0.959 -1.630
H -2.358 -1.796 -0.893
H -0.509 1.256 2.688
H 0.471 -0.187 2.292
H -0.259 -1.768 0.876

Bond lengths, start to saddle to product (Å; atoms in order): O8–H18 0.97, 1.81, 2.13; N4–H18 1.98, 1.02, 1.01